Calculated reaction path (gas phase, no zero-point energy; ±0.5 kcal/mol)

CC1(C)CC(=O)OC1=O → CC(C)(C=C=O)C(=O)O

Reactant (Å):
C 0.325 1.693 0.351
C 0.177 0.202 0.093
C 1.488 -0.394 -0.428
C -0.993 -0.173 -0.811
C -1.590 -1.400 -0.168
O -2.361 -2.188 -0.611
O -1.119 -1.502 1.130
C -0.167 -0.530 1.379
O 0.292 -0.376 2.465
H 0.563 2.208 -0.579
H -0.594 2.116 0.754
H 1.124 1.874 1.065
H 2.286 -0.242 0.297
H 1.763 0.099 -1.360
H 1.393 -1.463 -0.620
H -1.765 0.599 -0.814
H -0.721 -0.384 -1.841

Transition state (Å), 66.2 kcal/mol above it:
C 0.376 1.662 0.134
C 0.136 0.157 0.138
C 1.402 -0.601 -0.218
C -1.064 -0.112 -0.831
C -1.214 -1.484 -1.052
O -1.353 -2.593 -1.175
O -1.674 -0.489 1.552
C -0.424 -0.269 1.545
O 0.402 -0.321 2.450
H 0.763 2.003 -0.828
H -0.540 2.207 0.362
H 1.107 1.886 0.908
H 2.144 -0.395 0.549
H 1.796 -0.296 -1.190
H 1.244 -1.682 -0.223
H -1.897 0.029 -0.054
H -1.104 0.439 -1.769

Product (Å), at +28.4 kcal/mol:
C 0.714 1.572 -0.147
C 0.082 0.209 0.122
C 1.155 -0.884 0.066
C -1.017 -0.057 -0.889
C -1.037 -1.133 -1.651
O -1.055 -2.086 -2.311
O -1.587 -0.525 1.761
C -0.466 0.190 1.561
O 0.095 0.726 2.474
H 1.190 1.562 -1.127
H -0.037 2.361 -0.132
H 1.456 1.795 0.615
H 1.910 -0.686 0.824
H 1.632 -0.886 -0.913
H 0.735 -1.873 0.255
H -1.899 -0.832 0.898
H -1.771 0.688 -1.102

Bond lengths, start to saddle to product (Å; atoms in order): C4-H16 1.09, 1.15, 2.14; C5-O7 1.38, 2.82, 3.51; O7-H16 2.93, 1.70, 0.97


NCCN(C=O)CS → NCC[NH+](C=O)C[S-] ([1,3] hydrogen shift)

Reactant (Å):
N -0.927 -2.221 -0.363
C -1.066 -1.189 0.653
C -0.901 0.243 0.153
N 0.414 0.479 -0.418
C 0.565 0.567 -1.768
O -0.315 0.380 -2.582
C 1.510 0.783 0.455
S 1.475 2.446 1.210
H -1.570 -2.042 -1.125
H -0.002 -2.177 -0.772
H -0.342 -1.395 1.444
H -2.054 -1.278 1.108
H -1.058 0.957 0.964
H -1.627 0.450 -0.631
H 1.597 0.816 -2.058
H 1.580 0.049 1.254
H 2.436 0.746 -0.117
H 0.694 2.133 2.249

Transition state (Å), 45.4 kcal/mol above it:
N -0.437 -2.041 -0.709
C -0.808 -1.400 0.539
C -1.021 0.111 0.507
N 0.137 0.867 -0.008
C 0.246 0.978 -1.445
O -0.677 0.799 -2.184
C 1.486 0.683 0.660
S 1.876 2.408 0.998
H -1.028 -1.740 -1.473
H 0.519 -1.840 -0.964
H -0.054 -1.654 1.282
H -1.743 -1.837 0.893
H -1.214 0.485 1.513
H -1.865 0.369 -0.131
H 1.245 1.312 -1.743
H 1.326 0.081 1.550
H 2.170 0.162 -0.014
H 0.250 2.002 0.384

Product (Å), at +39.1 kcal/mol:
N -0.098 -1.904 -1.058
C -0.573 -1.555 0.266
C -1.092 -0.138 0.464
N -0.062 0.928 0.258
C 0.289 1.208 -1.194
O -0.535 1.700 -1.902
C 1.268 0.860 0.958
S 2.009 2.402 0.470
H -0.729 -1.605 -1.788
H 0.817 -1.528 -1.254
H 0.221 -1.762 0.981
H -1.399 -2.218 0.527
H -1.464 -0.015 1.480
H -1.901 0.085 -0.233
H 1.236 0.754 -1.481
H 1.087 0.729 2.025
H 1.775 -0.028 0.572
H -0.441 1.829 0.563

Changing bonds at start, saddle and product (Å; atoms numbered as listed): S8-H18 1.34, 1.78, 2.52; N4-H18 3.15, 1.21, 1.02